Computed activation energies (gas phase, electronic energies; relative to separate molecules; closed-shell steps only; machine-learned potential)

CC(C)[C@@H](C)C[C@H](C)O
1. C=CCC(C)C(C)C.O; barrier 68.8 ± 0.4 kcal/mol  (loss of water)
2. CC(C)C(C)C.CC=O; barrier 88.8 ± 0.4 kcal/mol  (loss of acetaldehyde)


NSC(O)=C=O.ONOC#CBr
1. NSC(=O)/C(=C/Br)ONO.[C-]#[O+]; barrier 13.5 ± 0.8 kcal/mol


CC(=N)C12OCN1S2
1. C=NSC(=O)C(C)=N; barrier 27.6 ± 2.1 kcal/mol
2. C=O.CC(=N)C1=NS1; barrier 47.6 ± 0.6 kcal/mol  (retro-[2+2] cycloaddition)


NC(=O)C(=O)C(=O)C1C=CN1
1. N=C/C=C\C(=O)C(=O)C(N)=O; barrier 30.4 ± 0.8 kcal/mol  (ring opening)
2. N=C/C=C/C(=O)C(=O)C(N)=O; barrier 37.1 ± 0.8 kcal/mol  (ring opening)
3. NC(=O)C(=O)[C@@]1(O)[C@@H]2C=N[C@@H]21; barrier 37.5 ± 0.8 kcal/mol
4. N[C@@H]1O[C@H]2C=N[C@H]2C(=O)C1=O; barrier 59.0 ± 0.9 kcal/mol
5. N=C=O.O=C=C(O)C1C=CN1; barrier 59.3 ± 0.8 kcal/mol  (loss of isocyanic acid)


C#CC1(O)CCC[SiH2]1
1. C=C1[Si@@H]2CCC[C@]12O; barrier 58.4 ± 0.6 kcal/mol
2. C=C=C(O)[SiH2]CC=C; barrier 59.8 ± 2.1 kcal/mol
3. C#CC1=[SiH]CCC1.O; barrier 64.0 ± 0.6 kcal/mol  (loss of water)
4. OC=C=C1CCC[SiH2]1; barrier 69.2 ± 0.6 kcal/mol  ([1,3] shift of a group)
5. C=C1OC12CCC[SiH2]2; barrier 78.3 ± 0.6 kcal/mol
6. C#CC(=O)[SiH2]CCC; barrier 89.8 ± 0.6 kcal/mol


CC1N=CNCN1
1. C/C=N/C=N.C=N; barrier 43.2 ± 0.5 kcal/mol  (retro-[4+2] cycloaddition)
2. C=NC(C)/N=C\N; barrier 50.9 ± 0.5 kcal/mol
3. CC1N=C[N-]C[NH2+]1; barrier 58.4 ± 0.6 kcal/mol  (hydrogen shift)
4. C=NC(C)NC=N; barrier 58.6 ± 0.5 kcal/mol
5. C=C/N=C\NCN; barrier 83.7 ± 0.5 kcal/mol


CC/N=C1\CC1N
1. C=C(C=[NH2+])[N-]CC; barrier 12.6 ± 0.5 kcal/mol  (ring opening)
2. C=CN.[C-]#[N+]CC; barrier 36.0 ± 0.5 kcal/mol  (retro-[2+1] cycloaddition)


CC=C=C(O)PC(N)Cl
1. CC=C=C(O)PC=N.Cl; barrier 29.6 ± 0.7 kcal/mol  (loss of hydrogen chloride)
2. CC=C=C(O)/P=C/N.Cl; barrier 32.5 ± 0.6 kcal/mol  (loss of hydrogen chloride)
3. C/C=C/C(O)=P.N=CCl; barrier 40.4 ± 0.6 kcal/mol
4. C/C=C/C(O)=P/C(N)Cl; barrier 42.8 ± 0.6 kcal/mol  ([1,3] hydrogen shift)
5. CCC#CO.NC(=P)Cl; barrier 51.5 ± 0.6 kcal/mol
6. CCC1=C(O)P1C(N)Cl; barrier 57.0 ± 0.7 kcal/mol
7. CC=C=C=PC(N)Cl.O; barrier 59.9 ± 0.7 kcal/mol  (loss of water)


N=CC(=C=O)CO
1. O=C1NC=C1CO; barrier 36.5 ± 0.5 kcal/mol  (ring closure (ring of 4))
2. C#N.OC#CCO; barrier 56.0 ± 0.5 kcal/mol  (loss of hydrogen cyanide)
3. C=O.N=CC#CO; barrier 57.3 ± 0.5 kcal/mol  (loss of formaldehyde)
4. C=O.NC=C=C=O; barrier 58.7 ± 0.5 kcal/mol  (loss of formaldehyde)
5. C=O.N=CC=C=O; barrier 68.2 ± 0.5 kcal/mol  (loss of formaldehyde)
6. N=CC1COC1=O; barrier 69.6 ± 0.5 kcal/mol


N/C=C(\Cl)CN.O=c1o[nH]cc1F
1. NC[C@@](Cl)(C=[NH2+])[C@H]1NOC([O-])=C1F; barrier 31.5 ± 0.9 kcal/mol  (addition)
2. N=C[C@@](Cl)(CN)[C@]1(O)ONC=C1F; barrier 34.1 ± 0.9 kcal/mol  (addition)
3. N/C=C(\Cl)[C@@H](N)[C@@H]1NOC(=O)[C@H]1F; barrier 40.2 ± 0.9 kcal/mol  (addition)
4. N=C[C@@](Cl)(CN)[C@]1(F)CNOC1=O; barrier 47.1 ± 0.9 kcal/mol  (addition)
5. N/C=C(\Cl)[C@@H](N)[C@@]1(O)ONC=C1F; barrier 49.4 ± 0.9 kcal/mol  (addition)
6. N=C[C@@](Cl)(CN)O[C@@H]1ONC=C1F; barrier 69.8 ± 1.0 kcal/mol  (addition)


BrCC1NCS1.N=C/C(S)=C\O
1. N/C=C(/S)[C@@H](O)[C@@H]1N[C@H](CBr)S1; barrier 50.4 ± 0.8 kcal/mol  (addition)
2. N/C=C(/S)[C@@H](O)[C@@H](Br)[C@H]1NCS1; barrier 51.2 ± 0.8 kcal/mol  (addition)


CC1CC=C(N)CO1
1. CC1CCC(=N)CO1; barrier 68.3 ± 0.6 kcal/mol  ([1,3] hydrogen shift)
2. C=CC/C=C(/N)CO; barrier 71.5 ± 0.6 kcal/mol
3. C/C=C/C=C(/N)CO; barrier 76.4 ± 0.6 kcal/mol